Computed reactions, easiest found (electronic energies, gas phase)

Start: O/C(=C/F)N1NO1

| product | barrier (kJ/mol) | reaction energy (kJ/mol) |
|---|---|---|
| [O-]/[NH+]=N\C(O)=C/F | 78 ± 9 | -205 ± 2 |